Calculated barriers (electronic energies, gas phase; relative to separate molecules; closed-shell steps only)

Reactions of CC1PN(C)COS1

| product | barrier (kcal/mol) | kind |
|---|---|---|
| [CH2-]/[N+](C)=P\C(C)[SH]=O | 53.5 ± 0.6 |  |
| CC(S)PN(C)C=O | 63.0 ± 2.1 |  |
| C=NPC(C)SOC | 90.3 ± 0.6 |  |

Reactions of CC(=N)SP.OC1(CBr)CO1

| product | barrier (kcal/mol) | kind |
|---|---|---|
| C[C@@](N)(O[C@]1(CBr)CO1)SP | 31.0 ± 0.8 | addition |

Reactions of C/C=C(\N)C(C)OC

| product | barrier (kcal/mol) | kind |
|---|---|---|
| C/C=C(/N)CC.C=O | 52.9 ± 0.6 | loss of formaldehyde |
| CCC(=N)C(C)OC | 70.1 ± 0.6 | [1,3] hydrogen shift |
| CC[C@@]1(N)C[C@H]1OC | 78.1 ± 0.6 |  |
| C/C=C(\[NH3+])[C-](C)OC | 79.8 ± 0.6 | [1,3] hydrogen shift |
| CC=C=N.C[CH-][OH+]C | 109.1 ± 0.6 |  |

Reactions of CN[C@@]1(OC)[C@H]2C[C@]21O

| product | barrier (kcal/mol) | kind |
|---|---|---|
| CN[C@]1(OC)C(=O)[C@@H]1C | 72.8 ± 0.6 |  |

Reactions of CC1=C2CCCCC12C

| product | barrier (kcal/mol) | kind |
|---|---|---|
| C=CC[C@@]1(C)C(=C)[C@@H]1C | 52.0 ± 0.5 |  |
| CC1=C=CCCCC1C | 65.3 ± 2.0 |  |

Reactions of CCC(C)ON=O

| product | barrier (kcal/mol) | kind |
|---|---|---|
| CCC(C)=O.N=O | 41.2 ± 0.5 |  |
| C/C=C/C.O=NO | 54.5 ± 0.5 |  |
| C=CCC.O=NO | 55.5 ± 0.5 |  |

Reactions of C=C(O)N(C)C#N

| product | barrier (kcal/mol) | kind |
|---|---|---|
| C=C=O.CN=C=N | 45.9 ± 0.5 | loss of ketene |
| C=C=O.CNC#N | 47.3 ± 0.5 | loss of ketene |
| CC(=O)N(C)C#N | 47.5 ± 0.5 | [1,3] hydrogen shift |
| C#CO.CN=C=N | 80.5 ± 0.5 |  |

Reactions of CC(S)(CN)/C(F)=C/CN

| product | barrier (kcal/mol) | kind |
|---|---|---|
| C/C(S)=C(\F)CCN.C=N | 53.4 ± 0.7 |  |
| C/C(S)=C(/F)CCN.C=N | 53.9 ± 0.7 |  |
| CC(=S)/C(F)=C/CN.CN | 70.2 ± 0.7 | loss of methylamine |